Isomers, calculated energies in eV (gas phase, no zero-point energy; best shapes found)

C/C=C/c1ccc(C=S)o1 < C/C=C/C(=O)CC#CC=S < C/C=C/C1C=C=C(C=S)O1
0.00, 1.60 ± 0.03, 3.51 ± 0.09

---

NC([SiH3])=C=CCl ≈ NC(Cl)=C=C[SiH3] < C#CC(N)([SiH3])Cl
0.00, 0.00, 0.19 ± 0.02